Loss of hydrogen fluoride: 10 computed examples (gas phase, electronic energies; products apart; closed-shell steps only; machine-learned potential, ±0.6 kcal/mol)

barrier, reaction energy in kcal/mol
NCCS[C@@H](S)[C@H](O)F → F.NCCS/C(S)=C/O: 51.8, 13.5
C=C(F)C(=O)C(C)=O → C#CC(=O)C(C)=O.F: 78.8, 26.4
COC(F)C=C=C=S → COC=C=C=C=S.F: 63.1, 22.3
C#CNC(F)(C=O)CC → C#C/N=C(\C=O)CC.F: 50.7, 9.8
CC1OCC1=C=CF → C#CC1=COC1C.F: 71.9, 6.5
O[SiH2]CC1(F)CO1 → F.O[SiH2]/C=C1/CO1: 62.4, 24.5
CNC=C=C(C)F → CC#C/C=N/C.F: 30.5, 7.9
CC1(C)OC[C@@]2(F)C[C@@H]1CN2 → CC1(C)OCC2=NCC1C2.F: 65.0, 44.2
CC[B-]1(CF)C[SH+]1 → CCCB1CS1.F: 44.5, -5.3
C=C1CC=C1C(F)NCCC → C=C1CC=C1/C=N/CCC.F: 40.4, 9.3